Computed activation energies (gas phase, electronic energies; from a machine-learned potential, ±0.5 kcal/mol)

COC(=[C:1]=O)[CH2:2][NH2:3]>>COC([C:1](=O)[NH2:3])=[CH2:2]
broken C2-N3; formed C1-N3
Ea = 35 kcal/mol

COC(=[C:1]=O)[CH2:2]N>>CO/C([CH:1]=O)=[CH:2]\N
broken C2-H3; formed C1-H3
Ea = 43 kcal/mol

CO[C:1](=C=[O:2])[CH2:3][NH2:4]>>CO[C:1]#C[OH:2].[CH2:3]=[NH:4]
broken C1-C3, N4-H5; formed O2-H5
Ea = 57 kcal/mol

NC[C:3](=C=[O:4])[O:2][CH3:1]>>NC[C:3]#C[OH:4].[CH2:1]=[O:2]
broken C1-H5, O2-C3; formed O4-H5
Ea = 66 kcal/mol

C[O:1][C:2](=C=O)[CH2:3]N>>C[OH:1].N[CH:3]=[C:2]=C=O
broken O1-C2, C3-H4; formed O1-H4
Ea = 77 kcal/mol